Loss of carbon dioxide, calculated barrier (gas phase, no zero-point energy; closed-shell steps only; from a machine-learned potential, ±0.03 eV)

barrier in eV
- CC(=O)OC/N=C\C(=O)O → C=NCOC(C)=O.O=C=O: 3.35
- C=C/C=N/CCC(=O)O → C=C/C=N/CC.O=C=O: 3.29
- C[Si](C)(C)/C=N/CC(=O)O → C/N=C/[Si](C)(C)C.O=C=O: 3.36
- O=C(O)C/C=N/CCC(=O)O → C=CNCCC(=O)O.O=C=O: 0.87
- C=NCC(=O)O → C=NC.O=C=O: 2.32
- COC(=O)/C=N/CCC(=O)O → CC/N=C/C(=O)OC.O=C=O: 3.46